Calculated reactions, lowest barriers found (gas phase, no zero-point energy; closed-shell steps only)

# C#CC(C)=C=C(C)C(C)C
→ C#CC(=C)/C=C(/C)C(C)C: energy change -10 ± 1 kcal/mol, Ea = 69 ± 1 kcal/mol
→ C#CC(=C)/C=C(\C)C(C)C: energy change -10 ± 1 kcal/mol, Ea = 69 ± 1 kcal/mol
→ C#CC(C)C1=C(C)C1(C)C: energy change 18 ± 1 kcal/mol, Ea = 82 ± 2 kcal/mol